Loss of hydrogen bromide: 6 computed examples (gas phase, no zero-point energy; products apart; closed-shell steps only; machine-learned potential, ±0.7 kcal/mol)

(barrier, reaction energy; kcal/mol)
NCC#CC(Br)SO>>Br.NCC#CC=S=O  22.0  8.6
CN[C@@H]1C[C@@H](Br)S[C@H]1Cl>>Br.CN[C@@H]1C=CS[C@H]1Cl  43.8  17.8
COC(C#CCBr)CBr>>Br.C=C=C=C(CBr)OC  53.8  19.4
C/N=C1\C(=O)C[Si@@H](Cl)C[C@@H]1Br>>Br.C=NC1=CC[SiH](Cl)CC1=O  55.7  17.3
OC(Br)C#CCBr>>Br.O=CC#CCBr  36.2  11.1
COC(C#CCBr)CBr>>Br.C=C(C#CCBr)OC  60.4  14.3